Calculated reaction energies (electronic energies, gas phase; products apart; closed-shell steps only; machine-learned potential)

C/C=N\C#CCCF
1. C=CC#C/N=C\C.F; energy change 45 ± 2 kJ/mol  (loss of hydrogen fluoride)
2. C=CN=C=C1CC1.F; energy change 97 ± 2 kJ/mol  (loss of hydrogen fluoride)
3. CCN=C=C=CCF; energy change 37 ± 2 kJ/mol  ([1,5] hydrogen shift)
4. CCN=C=C1CC1F; energy change 56 ± 2 kJ/mol

O=CC1=NO[C@@H]2O[C@H]1[C@H]2S
1. O=C/C(=C/C(S)C=O)N=O; energy change 23 ± 9 kJ/mol
2. O=CC1=COC(C=[SH+])O[N-]1; energy change 149 ± 9 kJ/mol  (ring opening)
3. O=C/C(C=[OH+])=N/O/C=C/[S-]; energy change 101 ± 9 kJ/mol
4. O=C/C(=N/O)[C@H]1O[C][C@@H]1S; energy change 228 ± 3 kJ/mol

CSN(C)C(=O)F
1. C/N=C(/O)F.C=S; energy change 139 ± 2 kJ/mol
2. C/N=C(\F)OSC; energy change 117 ± 2 kJ/mol  ([1,3] shift of a group)
3. C/N=C(\O)F.C=S; energy change 149 ± 2 kJ/mol
4. C=S.CNC(=O)F; energy change 56 ± 2 kJ/mol
5. CN=C=O.CSF; energy change 112 ± 2 kJ/mol
6. CO/C(F)=N/SC; energy change 87 ± 2 kJ/mol  ([1,3] shift of a group)
7. CF.CSN=C=O; energy change 105 ± 2 kJ/mol  (loss of fluoromethane)